Lowest calculated barriers found (electronic energies, gas phase; relative to the pair in contact; products in contact; from a machine-learned potential)

C=[N+]([O-])[O-].CC(=O)O/C=C\[N+](=O)[O-]
* C=[N+]([O-])OC(C=[N+]([O-])[O-])OC(C)=O, activation energy 44 ± 4 kJ/mol, ΔE -7 ± 4 kJ/mol
* C=[N+]([O-])O/C=C\OC(C)=O.O=N[O-], activation energy 135 ± 4 kJ/mol, ΔE 30 ± 4 kJ/mol
O.[C-]#CC#C
* [CH-]=C=C=CO, activation energy 136 ± 1 kJ/mol, ΔE 9 ± 1 kJ/mol
* C#C/C=[C-]/O, activation energy 269 ± 1 kJ/mol, ΔE 39 ± 1 kJ/mol